Isomers by computed energy, kcal/mol (electronic energies, gas phase; best shapes found; from a machine-learned potential, ±0.6 kcal/mol)

C[C@]1(CCl)C=CC[C@H]1Cl  0.0
C=CC(C)(CCl)C(=C)Cl  20.6
C=CC(Cl)(CC)C(=C)Cl  23.3